[1,6] hydrogen shift, calculated barrier and reaction energy (gas phase, electronic energies; closed-shell steps only; ±0.6 kcal/mol)

(barrier, reaction energy; kcal/mol)
C=NC(=C)C(=C=NCF)CO | C=N/C(C)=C(/[C]/N=C\F)CO | 55 | 23
C=C1CC1=C=NC | C=N[C]C1=C(C)C1 | 69 | 22
CC1=C=NCC=C1N | CC1=C(N)CC=N[C]1 | 44 | 4
C=CC1=C(F)NNCC1 | C/C=C1\CCN=[NH+][C-]1F | 82 | 14